Computed reactions and barriers (electronic energies, gas phase; products apart; closed-shell steps only)

reactant: COC1=CC[NH:1][CH:2]([OH:3])C1
product: CO/C(=C/C[NH2:1])C[CH:2]=[O:3]
bonds: broken N1–C2, O3–H4; formed N1–H4
reaction energy: +12.4 ± 0.6 kcal/mol
barrier: 46.3 ± 0.6 kcal/mol

reactant: COC1=CC[NH:1][CH:2]([OH:3])C1
product: COC1=CC[N:1]=[CH:2]C1.[OH2:3]
bonds: broken N1–H4, C2–O3; formed O3–H4
reaction energy: +10.4 ± 0.6 kcal/mol
barrier: 51.1 ± 0.6 kcal/mol

reactant: COC1=CCN[CH:1]([OH:2])[CH2:3]1
product: COC1=CCN[CH:1]=[CH:3]1.[OH2:2]
bonds: broken C1–O2, C3–H4; formed O2–H4
reaction energy: +12.4 ± 0.6 kcal/mol
barrier: 54.3 ± 0.6 kcal/mol

reactant: COC1=CC[NH:1]C(O)[CH2:2]1
product: COC1=CC[NH2+:1]C(O)[CH-:2]1
bonds: broken C2–H3; formed N1–H3
reaction energy: +45.8 ± 0.6 kcal/mol
barrier: 68.7 ± 0.6 kcal/mol

reactant: COC1=CCN[CH:1]([OH:2])[CH2:3]1
product: CO/C(=C/CN[CH:1]=[O:2])[CH3:3]
bonds: broken C1–C3, O2–H4; formed C3–H4
reaction energy: -4.4 ± 0.6 kcal/mol
barrier: 77.4 ± 0.7 kcal/mol

reactant: CO[C:1]1=[CH:2]CNC([OH:3])C1
product: CO[C@@H:1]1C[C@@H]2NC[C@H:2]1[O:3]2
bonds: broken O3–H4; formed C1–H4, C2–O3
reaction energy: +4.8 ± 0.6 kcal/mol
barrier: 91.8 ± 0.6 kcal/mol


reactant: CC1=NCO/C1=C(/[NH2:1])[OH:2]
product: CC1=NCO/C1=C(/[NH3+:1])[O-:2]
bonds: broken O2–H3; formed N1–H3
reaction energy: +28.6 ± 0.6 kcal/mol
barrier: 43.4 ± 0.6 kcal/mol

reactant: CC1=NCO/[C:1]1=C(\O)[NH2:2]
product: CC1=NCO[CH:1]1C(O)=[NH:2]
bonds: broken N2–H3; formed C1–H3
reaction energy: -8.0 ± 0.6 kcal/mol
barrier: 55.7 ± 0.6 kcal/mol

reactant: CC1=NCO/C1=[C:1](/[NH2:2])[OH:3]
product: CC1=NCOC1=[C:1]=[NH:2].[OH2:3]
bonds: broken C1–O3, N2–H4; formed O3–H4
reaction energy: +29.8 ± 0.6 kcal/mol
barrier: 66.8 ± 0.6 kcal/mol

reactant: CC1=N[CH2:1]O/C1=[C:2](/N)O
product: Cc1n[cH:1]oc1[CH:2](N)O
bonds: broken C1–H3; formed C2–H3
reaction energy: -10.6 ± 0.6 kcal/mol
barrier: 68.1 ± 0.6 kcal/mol

reactant: N/C(O)=C1/OC[N:2]=C1[CH3:1]
product: N/C(O)=C1/OC[NH:2]C1=[CH2:1]
bonds: broken C1–H3; formed N2–H3
reaction energy: +13.5 ± 0.6 kcal/mol
barrier: 73.4 ± 0.6 kcal/mol


reactant: CC(C)[C@:1]1(C)[S:2][C@@H:3]1[CH3:4]
product: CC(C)[C:1](C)([CH:3]=[S:2])[CH3:4]
bonds: broken C1–S2, C3–C4; formed C1–C4
reaction energy: +6.1 ± 0.6 kcal/mol
barrier: 56.8 ± 0.6 kcal/mol

reactant: CC(C)[C@:1]1(C)[S:2][C@@H:3]1C
product: CC(C)/[C:1](C)=[C:3](\C)[SH:2]
bonds: broken C1–S2, C3–H4; formed S2–H4
reaction energy: +7.4 ± 0.6 kcal/mol
barrier: 57.7 ± 2.1 kcal/mol

reactant: CC(C)[C@@:1]1([CH3:2])[C@@H](C)[S:3]1
product: CC(C)[C:1](C(C)[SH:3])=[CH2:2]
bonds: broken C1–S3, C2–H4; formed S3–H4
reaction energy: +7.0 ± 0.6 kcal/mol
barrier: 60.6 ± 0.6 kcal/mol

reactant: CC(C)[C@]1(C)[S:1][C@@H:2]1[CH3:3]
product: CC(C)C(C)([SH:1])[CH:2]=[CH2:3]
bonds: broken S1–C2, C3–H4; formed S1–H4
reaction energy: +9.4 ± 0.6 kcal/mol
barrier: 66.9 ± 0.6 kcal/mol